Calculated reaction energies (gas phase, electronic energies; products apart; from a machine-learned potential)

Start: C#CC[C@H]1C(=O)N[C@H]1CC(C)=O
- C#CC/C=C\CC(C)=O.N=C=O: ΔE 61 ± 4 kJ/mol  (retro-[2+2] cycloaddition)
- C#CCCC(CC(C)=O)N=C=O: ΔE -24 ± 4 kJ/mol
- CC(=O)CC1NC2=C1CC=CO2: ΔE 44 ± 4 kJ/mol

Start: C=N/C(CC)=C(C)\C(C)=N\C
- CCC1=NCC1(C)/C(C)=N/C: ΔE -7 ± 3 kJ/mol  (ring closure (ring of 4))

Start: O=C1CC(S)N1
- NC(=O)CC=S: ΔE -29 ± 2 kJ/mol
- C=C=O.N=CS: ΔE 131 ± 2 kJ/mol  (retro-[2+2] cycloaddition)
- N=CCC(=O)S: ΔE 7 ± 2 kJ/mol
- O=C1CC=N1.S: ΔE 133 ± 2 kJ/mol  (loss of hydrogen sulfide)
- OC1=NC(S)C1: ΔE 65 ± 2 kJ/mol  ([1,3] hydrogen shift)
- CC(=O)NC=S: ΔE -61 ± 2 kJ/mol
- NC(S)C=C=O: ΔE 69 ± 2 kJ/mol
- CC(S)N=C=O: ΔE -32 ± 2 kJ/mol

Start: C[C@H]1C(=O)N[C@H]1CF
- C/C=C([O-])/[NH+]=C\CF: ΔE 185 ± 2 kJ/mol  (ring opening)
- C/C=C\CF.N=C=O: ΔE 50 ± 2 kJ/mol  (retro-[2+2] cycloaddition)
- CC=C=O.N=CCF: ΔE 159 ± 2 kJ/mol  (retro-[2+2] cycloaddition)
- C[C@H]1C(O)=N[C@H]1CF: ΔE 63 ± 2 kJ/mol  ([1,3] hydrogen shift)
- C=C1NC(=O)C1C.F: ΔE 38 ± 2 kJ/mol  (loss of hydrogen fluoride)
- CC(=C=O)C(N)CF: ΔE 66 ± 2 kJ/mol